Calculated reactions, lowest barriers found (gas phase, no zero-point energy; reactants and products apart; ±3 kJ/mol)

C=C=C1OCOC1P
* C=C=C(C=P)OCO, barrier 222 kJ/mol   ΔE = 8 kJ/mol
* C=C1C(=O)C1P.C=O, barrier 227 kJ/mol   ΔE = 113 kJ/mol  (loss of formaldehyde)
* C=C/C(=C/P)OC=O, barrier 286 kJ/mol   ΔE = -141 kJ/mol
* C1=C2OCOC2PC1, barrier 345 kJ/mol   ΔE = -136 kJ/mol

* * *

C1=C[SiH2]NN=1.C=CC1(C)C=C1
* CC1(C2CC3=C[SiH2]NN32)C=C1, barrier 4 kJ/mol   ΔE = -266 kJ/mol  ([2+2] cycloaddition)

* * *

C1=C[C@@H]2C[C@H]1N2.C=NC(=O)O
* OC1=NC[C@H]2[C@@H](O1)[C@@H]1C[C@H]2N1, barrier 52 kJ/mol   ΔE = -176 kJ/mol  ([4+2] cycloaddition)
* OC1=NC[C@H]2[C@@H](O1)[C@H]1C[C@@H]2N1, barrier 72 kJ/mol   ΔE = -174 kJ/mol  ([4+2] cycloaddition)
* OC(O)=NCC1=C[C@H]2C[C@@H]1N2, barrier 103 kJ/mol   ΔE = -78 kJ/mol  (addition)
* OC(O)=NC[C@H]1[C@H]2C=C[C@@H]1N2, barrier 176 kJ/mol   ΔE = -67 kJ/mol  (addition)
* C/N=C(/O)O[C@@H]1[C@H]2C=C[C@@H]1N2, barrier 258 kJ/mol   ΔE = -8 kJ/mol  (addition)